[1,2] hydrogen shift: 6 computed examples (gas phase, no zero-point energy; closed-shell steps only; from a machine-learned potential, ±0.6 kcal/mol)

(reaction energy, barrier; kcal/mol)
- C#CN1CC=C/C1=C\C → C#C[NH+]1C=C[CH-]/C1=C\C: +62.7, 80.0
- N/N=C/C(F)(F)F → [NH-]/[NH+]=C/C(F)(F)F: +20.0, 70.8
- N/N=C\c1ccncc1 → N=[NH+][CH-]c1ccncc1: +16.9, 66.7
- C[Si](C)(C)/C=N/N → C[Si](C)(C)/C=[NH+]/[NH-]: +18.6, 68.5
- CC1(CCl)C=CCN=N1 → CC1(CCl)C=C[CH-][NH+]=N1: +4.3, 53.4
- Cc1ccc(/C=N\N)cc1 → Cc1ccc([C]NN)cc1: +39.2, 79.1